Computed activation energies (gas phase, no zero-point energy; relative to separate molecules; closed-shell steps only; from a machine-learned potential, ±0.8 kcal/mol)

From O=C(CS)OCBr
* OC1(OCBr)CS1, activation energy 41.6 kcal/mol
* C=O.O=C(Br)CS, activation energy 41.7 kcal/mol  (loss of formaldehyde)
* O=C1CS1.OCBr, activation energy 49.6 kcal/mol
* O/C(=C/S)OCBr, activation energy 71.6 kcal/mol  ([1,3] hydrogen shift)

From C=CC=C.CC(=O)OCC(N)=O
* C=CC(C)OC(=C)OCC(N)=O, activation energy 47.6 kcal/mol  (addition)
* C=CC(C)NC(=O)COC(C)=O, activation energy 64.8 kcal/mol  (addition)
* C=C=CCOC(N)COC(C)=O, activation energy 74.6 kcal/mol  (addition)

From O=C(CC(F)F)OCS
* C=S.O=C(O)CC(F)F, activation energy 32.5 kcal/mol
* F.O=C(/C=C/F)OCS, activation energy 66.7 kcal/mol  (loss of hydrogen fluoride)
* O/C(=C/C(F)F)OCS, activation energy 73.3 kcal/mol  ([1,3] hydrogen shift)
* O/C(=C\C(F)F)OCS, activation energy 73.9 kcal/mol  ([1,3] hydrogen shift)

From COC(=O)C[SiH3].c1c[nH]cn1
* COC(=O)C[SiH2]C1C=NCN1, activation energy 40.5 kcal/mol  (addition)
* CO[C@@](O)(C[SiH3])[C@H]1C=NC=N1, activation energy 45.2 kcal/mol  (addition)
* COC(O)(C[SiH3])n1ccnc1, activation energy 49.0 kcal/mol  (addition)
* CO/C(=C/[SiH3])OC1CN=CN1, activation energy 51.5 kcal/mol  (addition)
* CC1C=NC=N1.O=C(O)C[SiH3], activation energy 55.6 kcal/mol
* COC(=O)[C@@H]([SiH3])[C@H]1N=CCN1, activation energy 59.4 kcal/mol  (addition)
* O=C(C[SiH3])OCC1N=CCN1, activation energy 70.3 kcal/mol  (addition)

From C=C(C)c1ccc(N(C)C)o1
* CC1=C2OC(N(C)C)=CC2C1, activation energy 58.8 kcal/mol  (ring closure (ring of 4))

From [N-]=[N+]=NC(=O)c1ccc(N)o1
* N#N.Nc1ccc(N=C=O)o1, activation energy 31.7 kcal/mol  (loss of nitrogen)

From CN(C)c1ccc(S)o1
* CN(C)C(=O)/C=C\C=S, activation energy 42.7 kcal/mol
* CN(C)/C(O)=C/C=C=S, activation energy 58.7 kcal/mol
* CN(C)C1C=CC(=S)O1, activation energy 70.9 kcal/mol  ([1,5] hydrogen shift)
* CN1C[C@@]12C=C[C@@H](S)O2, activation energy 86.2 kcal/mol

From CC1=C(BS)C1.C[C@@H](O)[C@@H](S)Cl
* C[C@@H]1C[C@@]1(BS)O[C@H](C)[C@@H](S)Cl, activation energy 49.5 kcal/mol  (addition)